Calculated reactions, lowest barriers found (gas phase, no zero-point energy; reactants and products apart; closed-shell steps only; machine-learned potential)

Start: CN(C)C.N#CS
* C#N.C[N+](C)(C)[S-], barrier 42.0 ± 0.6 kcal/mol, reaction energy 15.2 ± 0.5 kcal/mol
* C/N=C(/S)N(C)C, barrier 68.5 ± 0.6 kcal/mol, reaction energy -10.9 ± 0.5 kcal/mol

Start: N#CF.NO
* F.N#CNO, barrier 25.2 ± 0.3 kcal/mol, reaction energy -20.4 ± 0.3 kcal/mol
* N=C(F)NO, barrier 32.7 ± 0.4 kcal/mol, reaction energy -36.6 ± 0.3 kcal/mol
* N#CO.NF, barrier 55.6 ± 0.4 kcal/mol, reaction energy -1.0 ± 0.4 kcal/mol

Start: C=C[C@H](CN)C[C@H](C)O
* C/C=C/CC(C)O.C=N, barrier 49.9 ± 0.6 kcal/mol, reaction energy 18.1 ± 0.6 kcal/mol
* C[C@H]1C[C@@H](CN)[C@H](C)O1, barrier 54.1 ± 0.6 kcal/mol, reaction energy -14.0 ± 0.6 kcal/mol
* C=CC(/C=C/C)CN.O, barrier 71.2 ± 0.6 kcal/mol, reaction energy 12.5 ± 0.6 kcal/mol
* C=CCC(C=C)CN.O, barrier 73.9 ± 0.6 kcal/mol, reaction energy 15.2 ± 0.6 kcal/mol
* C=CC(C)CN.CC=O, barrier 90.2 ± 0.6 kcal/mol, reaction energy 12.5 ± 0.6 kcal/mol

Start: C[C@H]1COC[C@@]12NS2
* CC1COC/C1=[NH+]/[S-], barrier 26.5 ± 0.6 kcal/mol, reaction energy -3.6 ± 0.6 kcal/mol
* C=C(C)C1(CO)NS1, barrier 84.6 ± 0.6 kcal/mol, reaction energy 6.0 ± 0.6 kcal/mol

Start: N#CCCO.c1cc[nH]c1
* OCCC1=N[C@H]2C=C[C@@H]1N2, barrier 40.5 ± 0.7 kcal/mol, reaction energy 24.4 ± 0.7 kcal/mol
* N=C(CCO)C1C=CN=C1, barrier 50.0 ± 0.7 kcal/mol, reaction energy 12.1 ± 0.7 kcal/mol
* N#CCCOC1CC=CN1, barrier 52.5 ± 0.7 kcal/mol, reaction energy 4.8 ± 0.7 kcal/mol
* OCC=C=NC1CC=CN1, barrier 53.8 ± 0.7 kcal/mol, reaction energy 30.0 ± 0.7 kcal/mol
* OCC=C=NC1C=CNC1, barrier 55.6 ± 0.7 kcal/mol, reaction energy 33.0 ± 0.7 kcal/mol
* N=C(CCO)n1cccc1, barrier 62.0 ± 0.7 kcal/mol, reaction energy -7.2 ± 0.7 kcal/mol
* OCC/C=N/C1C=CN=C1, barrier 69.2 ± 0.7 kcal/mol, reaction energy 18.8 ± 0.7 kcal/mol
* N#CC[C@H](O)[C@@H]1C=CCN1, barrier 70.1 ± 0.7 kcal/mol, reaction energy -1.1 ± 0.7 kcal/mol
* N=C(CCO)C1C=C=CN1, barrier 94.5 ± 0.8 kcal/mol, reaction energy 63.6 ± 0.7 kcal/mol

Start: FB(F)F.N#COc1ccccc1
* FB(F)Oc1ccccc1.N#CF, barrier 61.4 ± 0.9 kcal/mol, reaction energy 18.4 ± 0.9 kcal/mol